Computed activation energies (gas phase, no zero-point energy; closed-shell steps only; from a machine-learned potential)

# O=CCN1NCC=C=C1O
→ O=CCN1NCC=CC1=O: Ea = 16.5 ± 0.7 kcal/mol  ([1,3] hydrogen shift)
→ C#C/C(O)=N/CC=O.C=N: Ea = 29.9 ± 0.7 kcal/mol  (retro-[4+2] cycloaddition)
→ C=CC#CO.N=NCC=O: Ea = 42.3 ± 0.7 kcal/mol  (retro-[4+2] cycloaddition)
→ O=C1C2=CCNN1CC2O: Ea = 46.0 ± 0.7 kcal/mol
# C=C[C@H](C)N1CC[C@H]1C
→ C/C=C/C.CC1CC=N1: Ea = 55.5 ± 0.6 kcal/mol
→ C=CC.C=CC(C)N=C: Ea = 62.9 ± 2.1 kcal/mol  (retro-[2+2] cycloaddition)
→ C[C@H]1CC[C@@H]2C[C@@H](C)N21: Ea = 100.4 ± 0.7 kcal/mol
→ C=CC(C)N1CCCC1: Ea = 101.6 ± 0.7 kcal/mol
# CC(=C=N)N1CS1
→ CC1=NCSC1=N: Ea = 18.4 ± 2.1 kcal/mol  ([1,3] shift of a group)
→ C/C(C#N)=N/CS: Ea = 20.3 ± 0.5 kcal/mol
→ C/C(C#N)=N\CS: Ea = 31.1 ± 0.5 kcal/mol
→ CC(=C=N)/N=C/S: Ea = 31.5 ± 2.1 kcal/mol
# N=C1SOC1O
→ N=C(C=O)SO: Ea = 43.0 ± 0.4 kcal/mol
→ N=C=S.O=CO: Ea = 46.0 ± 2.1 kcal/mol  (retro-[2+2] cycloaddition)
→ N#CSOCO: Ea = 88.0 ± 0.6 kcal/mol
# C=C(C)C(C)(Br)N(C)CC
→ C/C=N/C.CC(C)=C(C)Br: Ea = 62.1 ± 0.8 kcal/mol
→ CCN1CC(C)(C)C1(C)Br: Ea = 90.5 ± 0.7 kcal/mol
# C=C=NC(C)(C)CO
→ C=C(C)CO.CC#N: Ea = 36.4 ± 0.7 kcal/mol
→ C=CN=C(C)C.C=O: Ea = 52.2 ± 0.6 kcal/mol  (loss of formaldehyde)
→ C=C1NC(C)(C)CO1: Ea = 60.5 ± 0.6 kcal/mol
→ C=C=NC(C)C.C=O: Ea = 96.5 ± 0.6 kcal/mol  (loss of formaldehyde)
# CC1=NNC(F)N1
→ Cc1nc[nH]n1.F: Ea = 21.4 ± 0.5 kcal/mol  (loss of hydrogen fluoride)
→ Cc1nnc[nH]1.F: Ea = 25.0 ± 0.5 kcal/mol  (loss of hydrogen fluoride)
→ CC1=N[NH2+]C(F)[N-]1: Ea = 65.1 ± 0.5 kcal/mol  (hydrogen shift)
→ C=C1NNC(F)N1: Ea = 78.6 ± 0.5 kcal/mol  ([1,3] hydrogen shift)
# CC(C)C/N=C/CN
→ CC(C)CNC1CN1: Ea = 60.6 ± 0.6 kcal/mol
→ CC(C)CN/C=C/N: Ea = 66.9 ± 0.6 kcal/mol  ([1,3] hydrogen shift)
→ C=C/N=C/C(C)C.N: Ea = 81.2 ± 0.6 kcal/mol  (loss of ammonia)
# C=C(Cl)O/C(=C/C)SN
→ CC#CSN.CC(=O)Cl: Ea = 44.1 ± 0.6 kcal/mol
→ C=CC(=S)OC(=C)Cl.N: Ea = 52.5 ± 0.6 kcal/mol  (loss of ammonia)
→ CC([C]SN)CC(=O)Cl: Ea = 61.3 ± 0.7 kcal/mol  ([2,3] sigmatropic shift)
→ C=C(Cl)OC(=S)C(C)N: Ea = 61.6 ± 2.1 kcal/mol  ([1,3] shift of a group)
→ C#CCl.CCC(=O)SN: Ea = 62.3 ± 0.6 kcal/mol
# C=N/C=C\N(N)CN
→ NCC/N=C\C=N\N: Ea = 46.7 ± 0.6 kcal/mol  ([1,5] shift of a group)
→ NC/N=C\C=N\CN: Ea = 52.4 ± 2.1 kcal/mol  ([1,5] shift of a group)
# CC1O/C(=N/C(=O)Cl)S1
→ CC=S.O=C=NC(=O)Cl: Ea = 38.8 ± 0.6 kcal/mol  (retro-[2+2] cycloaddition)
# CCC(O)CCCl
→ C=CC(O)CC.Cl: Ea = 58.5 ± 0.5 kcal/mol  (loss of hydrogen chloride)
→ CC/C=C/CCl.O: Ea = 67.8 ± 0.5 kcal/mol  (loss of water)
→ CC/C=C\CCl.O: Ea = 72.1 ± 0.5 kcal/mol  (loss of water)
→ C/C=C/CCCl.O: Ea = 72.6 ± 0.5 kcal/mol  (loss of water)
→ Cl.OC1CCCC1: Ea = 82.8 ± 0.5 kcal/mol  (loss of hydrogen chloride)
→ CC.O=CCCCl: Ea = 90.4 ± 0.5 kcal/mol  (loss of ethane)
→ CCC=O.CCCl: Ea = 90.9 ± 0.5 kcal/mol